Computed barriers for different R in [R]c1cc(=O)[nH]c(=O)[nH]1 (gas phase, no zero-point energy; closed-shell steps only; lowest routes found; from a machine-learned potential, ±0.8 kcal/mol)

R = 4-pyridyl: O=c1cc(-c2ccncc2)[nH]c(=O)[nH]1 → N=C(O)/C=C(\N=C=O)c1ccncc1

barrier, reaction energy (kcal/mol)
R = hydroxymethyl, 103.0, 37.6
R = methoxycarbonyl, 102.3, 36.2
R = aminomethyl, 104.6, 37.6
R = cyclopropyl, 102.0, 37.7
R = 2-furyl, 102.5, 37.7
R = tert-butyl, 100.3, 37.7
R = methylsulfinyl, 104.7, 34.6
R = trimethylsilyl, 98.6, 36.9
R = ethynyl, 101.5, 37.2
R = 4-pyridyl, 101.0, 37.5